Calculated barriers (gas phase, electronic energies; closed-shell steps only; machine-learned potential)

N[P:1](CCS)[NH:2][OH:3] → N[P:1](CCS)(=[NH:2])[OH:3] ([1,2] shift of a group): broken N2-O3; formed P1-O3; activation energy 202 ± 9 kJ/mol

NP(NO)[CH2:1][CH2:2][SH:3] → NP(NO)[CH:1]=[CH2:2].[SH2:3] (loss of hydrogen sulfide): broken C1-H4, C2-S3; formed S3-H4; activation energy 293 ± 2 kJ/mol

N[P:1]([CH2:2]CS)[NH:3]O → N/[P:1]=[N:3]\O.SC[CH3:2] (fragmentation): broken P1-C2, N3-H4; formed C2-H4; activation energy 321 ± 2 kJ/mol

---

CC([SH:1])[C:2](CC[SiH2]O)=[O:3] → C[C@@H]1[S:1][C@:2]1(CC[SiH2]O)[OH:3] (rearrangement): broken S1-H4; formed S1-C2, O3-H4; activation energy 146 ± 3 kJ/mol

CC(S)[C:1](CC[SiH2][OH:3])=[O:2] → C[C@H](S)[C@@:1]1([OH:2])CC[SiH2][O:3]1 (rearrangement): broken O3-H4; formed C1-O3, O2-H4; activation energy 180 ± 3 kJ/mol

CC(C(=O)C[CH2:2][SiH2:3]O)[SH:1] → CC(C(=O)C[CH3:2])[S:1][SiH2:3]O (rearrangement): broken S1-H4, C2-Si3; formed S1-Si3, C2-H4; activation energy 229 ± 3 kJ/mol

CC([SH:1])[C:2](=O)[CH2:3]C[SiH2]O → CC1[S:1][C:2]1=O.O[SiH2]C[CH3:3] (fragmentation): broken S1-H4, C2-C3; formed S1-C2, C3-H4; activation energy 295 ± 3 kJ/mol

CC(S)C(=[O:1])[CH2:2]C[SiH2]O → CC(S)/C([OH:1])=[CH:2]/C[SiH2]O ([1,3] hydrogen shift): broken C2-H3; formed O1-H3; activation energy 314 ± 3 kJ/mol

C[CH:1]([SH:2])[C:3](=O)CC[SiH2]O → C[CH:1]=[S:2].O=[CH:3]CC[SiH2]O (fragmentation): broken C1-C3, S2-H4; formed C3-H4; activation energy 319 ± 9 kJ/mol